[R]C#C with hydrogen chloride (addition): computed barriers for 7 substituents R (gas phase, no zero-point energy; relative to separate molecules; lowest routes found)

R = trifluoromethoxy: C#COC(F)(F)F.Cl → C=C(Cl)OC(F)(F)F

barrier, reaction energy (kcal/mol)
- 2-furyl  34.5 ± 0.6  -32.5 ± 0.6
- aminomethyl  36.9 ± 0.4  -32.4 ± 0.3
- trifluoromethoxy  37.0 ± 0.6  -41.0 ± 0.6
- 4-(trifluoromethyl)phenyl  40.0 ± 0.9  -29.8 ± 0.9
- chloro  44.4 ± 0.3  -35.4 ± 0.3
- methylsulfonyl  46.3 ± 0.5  -36.4 ± 0.5
- difluoromethyl  47.3 ± 0.4  -34.2 ± 0.4